Calculated reactions, lowest barriers found (electronic energies, gas phase; products apart; closed-shell steps only; from a machine-learned potential)

reaction, reaction energy, barrier (kJ/mol)
CBC#CN(CN)/N=C/C>>CBC=C=NCN.CC#N,-99 ± 3,124 ± 3
CBC#CN(CN)/N=C/C>>C=N.CBC=C=N/N=C/C,71 ± 3,184 ± 3
CBC#CN(CN)/N=C/C>>CBC(=C=N/N=C/C)CN,-22 ± 3,235 ± 3
CBC#CN(CN)/N=C/C>>C=N.CBC#C/N=N\CC,158 ± 3,250 ± 3
CC[C@H]1CN=C[C@@H]1N>>CCC1C=CN=C1.N,52 ± 2,255 ± 2
CC[C@H]1CN=C[C@@H]1N>>CCC1=CC=NC1.N,31 ± 2,302 ± 2
CC[C@H]1CN=C[C@@H]1N>>CC[C@H]1CN[C@@H]2N[C@H]12,73 ± 2,323 ± 2
CC[C@H]1CN=C[C@@H]1N>>C=NCC(C=N)CC,73 ± 2,345 ± 9
CC[C@H]1CN=C[C@@H]1N>>C=NC/C(N)=C\CC,72 ± 2,366 ± 2
CC[C@H]1CN=C[C@@H]1N>>CCCC/N=C\C=N,72 ± 2,424 ± 2
C=C/C(C#CC)=C(\N)O>>C=CC(=C=CC)C(N)=O,-53 ± 3,144 ± 3
C=C/C(C#CC)=C(\N)O>>C=C/C(C#CC)=C(\[NH3+])[O-],110 ± 3,196 ± 3